Calculated reaction energies (electronic energies, gas phase; reactants and products apart; ±0.7 kcal/mol)

reactant: CC/C=C/C(/N=C\[CH3:1])=[C:2]=O
product: CC/C=C/C(=N/C=[CH2:1])[CH:2]=O
bonds: broken C1–H3; formed C2–H3
reaction energy: -1.4 kcal/mol

reactant: CC/C=C/[C:2](/N=C\[CH3:1])=[C:3]=O
product: CC/C=C/[CH:2]=N/C=[CH2:1].[O+]#[C-:3]
bonds: broken C1–H4, C2–C3; formed C2–H4
reaction energy: -6.3 kcal/mol

reactant: CC/C=C/C(/N=[CH:2]\[CH3:1])=[C:3]=O
product: CC/C=C/C1=N[CH2:2][CH2:1][C:3]1=O
bonds: broken C1–H4; formed C1–C3, C2–H4
reaction energy: -30.1 kcal/mol

reactant: C/C=N\C(/C=[CH:2]/C[CH3:3])=[C:1]=O
product: C/C=N\C(=C\[CH:2]1C[CH2:3]1)[CH:1]=O
bonds: broken C3–H4; formed C1–H4, C2–C3
reaction energy: 4.0 kcal/mol

reactant: C1CC(=[CH2:1])[NH:2]C1.CC(CS)[N:4]=[CH2:3]
product: CC(CS)[NH:4][CH2:3][CH2:1]C1=[N:2]CCC1
bonds: broken N2–H5; formed C1–C3, H5–N4
reaction energy: -24.4 kcal/mol

reactant: C1CN[C:2](=[CH2:1])C1.C[CH:4](CS)N=[CH2:3]
product: C/[C:4](CS)=N/[CH2:3][CH2:1][CH:2]1CCCN1
bonds: broken C4–H5; formed C1–C3, C2–H5
reaction energy: -18.9 kcal/mol

reactant: C1CN[C:2](=[CH2:1])C1.C=NC(C)[CH2:3]S
product: C=N[C@H](C)[C@@H:3](S)[CH2:1][C@@H:2]1CCCN1
bonds: broken C3–H4; formed C1–C3, C2–H4
reaction energy: -17.0 kcal/mol

reactant: C=[C:2]=NC=[O:3].O=N[OH:1]
product: C=[C:2](/N=C\[OH:3])[O:1]N=O
bonds: broken O1–H4; formed O1–C2, H4–O3
reaction energy: -21.9 kcal/mol

reactant: C=C=N[CH:3]=[O:4].N(=[O:1])[OH:2]
product: C=C=N[CH:3]([O:1]N=[O:2])[OH:4]
bonds: broken O2–H5; formed O1–C3, H5–O4
reaction energy: -8.5 kcal/mol

reactant: C=[C:3]=[N:4]C=O.N(=[O:1])[OH:2]
product: C=[C:3]([O:1]N=[O:2])[NH:4]C=O
bonds: broken O2–H5; formed O1–C3, H5–N4
reaction energy: -32.0 kcal/mol

reactant: N(=[O:1])[OH:2].O=CN=[C:4]=[CH2:3]
product: O=C/N=[C:4](\[O:1]N=[O:2])[CH3:3]
bonds: broken O2–H5; formed O1–C4, H5–C3
reaction energy: -31.6 kcal/mol